Computed barriers for different R in [R]C=CC=C with hydroxide (hydrogen transfer between molecules) (electronic energies, gas phase; relative to the pair in contact; products in contact; lowest routes found; from a machine-learned potential, ±1.5 kJ/mol)

R = methoxymethyl: C=C/C=C/COC.[OH-] → C=[C-]/C=C/COC.O

| R | barrier relative to R = H (kJ/mol) | reaction energy (kJ/mol) |
|---|---|---|
| ethynyl | 0 | 28 |
| H | 0 | 31 |
| 2-furyl | 4 | 16 |
| bromo | 5 | 34 |
| propargyl | 10 | 43 |
| methoxymethyl | 11 | 42 |
| cyanomethyl | 33 | 52 |
(R = H: 37 kJ/mol)